Calculated relative energies of isomers, kcal/mol (electronic energies, gas phase; best shapes found)

| isomer | energy |
|---|---|
| C=C1C=C(F)C(N)O1 | 0.0 |
| N=C[C@@H](F)[C@@H]1CC1=O | 27.7 ± 0.6 |
| N[C@H]1OC2=C[C@H]2[C@@H]1F | 64.6 ± 0.6 |

| isomer | energy |
|---|---|
| CC1(C)BOC(F)=C1C=S | 0.0 |
| C[C@]12BO[C@H](F)[C@@]1(C=S)C2 | 1.7 ± 0.7 |
| CC1(C)BOC2(F)SC=C12 | 15.3 ± 0.7 |
| CC1(C)B=[O+]C(F)/C1=C/[S-] | 58.0 ± 2.1 |

| isomer | energy |
|---|---|
| CCOC(C)(C)CC=O | 0.0 |
| C=C(CC(C)O)OCC | 4.4 ± 0.4 |
| CCOC(C)(C)/C=C/O | 9.1 ± 0.4 |
| CCO[C@@]1(C)C[C@H](O)C1 | 12.7 ± 0.4 |

| isomer | energy |
|---|---|
| C=C(Cl)C(C)(CC)C(=N)OC | 0.0 |
| CC[C@]1(C)C(OC)=N[C@]1(C)Cl | 2.2 ± 0.8 |
| CC/C(C)=C(/N=C(/C)Cl)OC | 7.3 ± 0.8 |
| CC/C(C)=C(\N=C(/C)Cl)OC | 9.8 ± 0.8 |